Computed reactions and their energies (gas phase, no zero-point energy; products apart; closed-shell steps only; machine-learned potential, ±0.6 kcal/mol)

reactant: C[C:1](CC(=S)C(=O)N[PH:3]O)=[O:2]
product: C[CH:1]1CC(=S)C(=O)N[P:3](O)[O:2]1
bonds: broken P3–H4; formed C1–H4, O2–P3
reaction energy: -16.0 kcal/mol

reactant: C[C:1](CC(=S)C(=[O:3])[NH:4]PO)=[O:2]
product: C[C:1]1([OH:2])CC(=S)/C(=[N:4]/PO)[O:3]1
bonds: broken N4–H5; formed C1–O3, O2–H5
reaction energy: +14.4 kcal/mol


reactant: C[CH:2](C#[CH:1])[N:3]=[NH:4]
product: C[CH:2]=C=[CH2:1].[N:3]#[N:4]
bonds: broken C2–N3, N4–H5; formed C1–H5
reaction energy: -55.7 kcal/mol

reactant: C#C[CH:1](C)N=[NH:2]
product: C#C/[C:1](C)=N/[NH2:2]
bonds: broken C1–H3; formed N2–H3
reaction energy: -8.8 kcal/mol


reactant: C[S:1][C:2](O)(CCCBr)[OH:3]
product: C[SH:1].O[C:2](CCCBr)=[O:3]
bonds: broken S1–C2, O3–H4; formed S1–H4
reaction energy: -4.5 kcal/mol

reactant: CS[C:1](CCCBr)([OH:2])[OH:3]
product: CS[C:1](CCCBr)=[O:2].[OH2:3]
bonds: broken C1–O3, O2–H4; formed O3–H4
reaction energy: -2.9 kcal/mol

reactant: CSC(O)(O)C[CH2:1][CH2:2][Br:3]
product: CSC(O)(O)C[CH:1]=[CH2:2].[BrH:3]
bonds: broken C1–H4, C2–Br3; formed Br3–H4
reaction energy: +21.8 kcal/mol

reactant: CS[C:1](O)([OH:2])[CH2:3]CCBr
product: CS/[C:1](O)=[CH:3]/CCBr.[OH2:2]
bonds: broken C1–O2, C3–H4; formed O2–H4
reaction energy: +17.4 kcal/mol

reactant: CS[C:1](O)([OH:2])[CH2:3]CCBr
product: BrCC[CH3:3].CS[C:1](O)=[O:2]
bonds: broken C1–C3, O2–H4; formed C3–H4
reaction energy: -5.4 kcal/mol